Calculated reactions (gas phase, no zero-point energy; closed-shell steps only)

Reactions of CPc1cccs1
1. CP1[C@H]2C=CS[C@H]21; activation energy 2.48 ± 0.09 eV
2. C/P=C1/CC=CS1; activation energy 3.06 ± 0.02 eV  ([1,3] hydrogen shift)
3. C/P=C1/C=CCS1; activation energy 3.42 ± 0.02 eV  ([1,5] hydrogen shift)
4. C1=CC2(CP2)SC1; activation energy 3.66 ± 0.02 eV
5. CPC=C=CC=S; activation energy 4.26 ± 0.02 eV

---

Reactions of CS(=O)(=O)CPCC(=O)O
1. CS1(=O)=CPCC(O)(O)O1; activation energy 2.25 ± 0.03 eV
2. CS(=O)(O)=CPCC(=O)O; activation energy 2.81 ± 0.03 eV  ([1,3] hydrogen shift)
3. C=S(=O)(O)CPCC(=O)O; activation energy 2.96 ± 0.03 eV  ([1,3] hydrogen shift)
4. CPCS(C)(=O)=O.O=C=O; activation energy 3.29 ± 0.03 eV  (loss of carbon dioxide)
5. CS(=O)CP(O)CC(=O)O; activation energy 3.85 ± 0.03 eV
6. C=S(C)(=O)OC1(O)CPO1; activation energy 3.96 ± 0.03 eV
7. CS(=O)(=O)CP1CC(O)O1; activation energy 4.12 ± 0.03 eV

---

Reactions of N#CCCPC(N)=O
1. N#CCC/P=C(\N)O; activation energy 1.82 ± 0.02 eV  ([1,3] hydrogen shift)
2. N#CCCPC(=N)O; activation energy 1.93 ± 0.02 eV  ([1,3] hydrogen shift)
3. C=CC#N.NC(O)=P; activation energy 2.36 ± 0.02 eV
4. C=C=N.C=PC(N)=O; activation energy 2.47 ± 0.02 eV
5. N.N#CCCP=C=O; activation energy 2.48 ± 0.02 eV  (loss of ammonia)
6. NC(=O)P1CC[C]N1; activation energy 2.59 ± 0.02 eV
7. NC1(O)N=C=CCP1; activation energy 2.77 ± 0.02 eV
8. N=C1CCP=C(N)O1; activation energy 2.79 ± 0.03 eV
9. N#CCCP.N=C=O; activation energy 3.06 ± 0.03 eV  (loss of isocyanic acid)

---

Reactions of CPc1ccccc1
1. C/P=C1/C=CC=CC1; activation energy 3.33 ± 0.03 eV  ([1,3] hydrogen shift)
2. CPC1C=C=CC=C1; activation energy 4.46 ± 0.03 eV  ([1,5] shift of a group)

---

Reactions of FCPCc1ccccc1
1. C=PCc1ccccc1.F; activation energy 2.47 ± 0.03 eV  (loss of hydrogen fluoride)

---

Reactions of CC(=O)NCP
1. C/C(O)=N\CP; activation energy 1.96 ± 0.02 eV  ([1,3] hydrogen shift)
2. C=P.CC(N)=O; activation energy 2.61 ± 0.02 eV
3. C=NC(C)=O.P; activation energy 2.86 ± 0.09 eV
4. C=C(O)NCP; activation energy 2.90 ± 0.02 eV  ([1,3] hydrogen shift)
5. CC(=N)OCP; activation energy 3.06 ± 0.02 eV  ([1,3] shift of a group)
6. CC1NCPO1; activation energy 3.47 ± 0.02 eV
7. C.O=C=NCP; activation energy 3.73 ± 0.02 eV  (loss of methane)

---

Reactions of Fc1ccc(CPCc2ccccc2)cc1
1. FC1=C[C@H]2[C@H]3C=C[C@@H]4C=C3CPC[C@@]42C=C1; activation energy 3.27 ± 0.05 eV

---

Reactions of O=C(O)PCOc1ccccc1
1. C=PC(=O)O.Oc1ccccc1; activation energy 2.10 ± 0.04 eV
2. O=C=O.PCOc1ccccc1; activation energy 2.26 ± 0.04 eV  (loss of carbon dioxide)
3. OC(O)=PCOc1ccccc1; activation energy 2.41 ± 0.04 eV  ([1,3] hydrogen shift)
4. OPCOc1ccccc1.[C-]#[O+]; activation energy 2.56 ± 0.04 eV  (loss of carbon monoxide)
5. O=C(O)P1COC2=CCC=CC21; activation energy 3.05 ± 0.04 eV